Computed reactions, easiest found (gas phase, electronic energies; relative to separate molecules; products apart, ions in contact; closed-shell steps only)

C=CC(=C)OC.COCc1ccco1

| product | barrier (eV) | reaction energy (eV) | kind |
|---|---|---|---|
| COCC1=C[C@@H]2CC=C(OC)C[C@@H]2O1 | 1.36 ± 0.02 | -1.11 ± 0.02 | [4+2] cycloaddition |
| C=C/C(=C\C1(COC)C=CCO1)OC | 2.27 ± 0.02 | -0.05 ± 0.02 | addition |
| C/C=C(\CCOCc1ccco1)OC | 2.64 ± 0.09 | -0.97 ± 0.02 | addition |


C=CC(=C)OC.COCCOC

| product | barrier (eV) | reaction energy (eV) | kind |
|---|---|---|---|
| COCC(C/C=C(\C)OC)OC | 2.27 ± 0.09 | -1.05 ± 0.02 | addition |


C=CN(C)C.COC

| product | barrier (eV) | reaction energy (eV) | kind |
|---|---|---|---|
| COCC(C)N(C)C | 3.26 ± 0.03 | -0.87 ± 0.02 | addition |
| C=C[N+](C)(C)C.C[O-] | 3.44 ± 0.03 | 1.81 ± 0.02 | substitution at carbon |
| C=C(C)N(C)C.CO | 4.23 ± 0.02 | -0.49 ± 0.02 |  |


C=CCCOC.C=CN(C)C

| product | barrier (eV) | reaction energy (eV) | kind |
|---|---|---|---|
| COC/C=C/CCCN(C)C | 1.74 ± 0.03 | -0.81 ± 0.03 | addition |


C=CN(C)C.COCC(F)F

| product | barrier (eV) | reaction energy (eV) | kind |
|---|---|---|---|
| CC(COCC(F)F)N(C)C | 2.58 ± 0.04 | -0.88 ± 0.03 | addition |
| COCC(F)(F)C(C)N(C)C | 2.91 ± 0.03 | -1.00 ± 0.03 | addition |
| COCC(F)/C=C/N(C)C.F | 3.04 ± 0.03 | -0.29 ± 0.03 |  |
| CN(C)CCCOCC(F)F | 3.08 ± 0.09 | -0.91 ± 0.03 | addition |
| COC[C@@H](F)[C@H](CF)N(C)C | 3.87 ± 0.03 | -0.40 ± 0.03 |  |


C=CN(C)C.COCOC(F)(F)F

| product | barrier (eV) | reaction energy (eV) | kind |
|---|---|---|---|
| COCCC=[N+](C)C.[O-]C(F)(F)F | 1.45 ± 0.04 | -0.29 ± 0.04 | substitution at carbon |
| C=CC(OC)OC(F)(F)F.CNC | 3.16 ± 0.04 | 0.01 ± 0.04 |  |
| COCOC(F)(F)CC(F)N(C)C | 3.42 ± 0.04 | -0.82 ± 0.04 |  |


C=CN(C)C.COCCCO

| product | barrier (eV) | reaction energy (eV) | kind |
|---|---|---|---|
| COCCCOCCN(C)C | 3.00 ± 0.04 | -0.38 ± 0.03 | addition |
| CC(COCCCO)N(C)C | 3.40 ± 0.04 | -0.81 ± 0.03 | addition |


C=CN(C)C.COCS

| product | barrier (eV) | reaction energy (eV) | kind |
|---|---|---|---|
| COCSCCN(C)C | 2.44 ± 0.03 | -0.77 ± 0.03 | addition |
| CO[C@@H](S)[C@H](C)N(C)C | 2.57 ± 0.03 | -0.86 ± 0.03 | addition |